Calculated barriers (gas phase, no zero-point energy; relative to separate molecules; closed-shell steps only; machine-learned potential)

Reactant: C=CC(C)C.N
Product: CC(C)C(C)N
Barrier: 56.2 ± 0.4 kcal/mol

Reactant: C=CC(C)C.N
Product: CC(C)CCN
Barrier: 58.6 ± 0.5 kcal/mol

Reactant: C=CC(C)C.N
Product: C=CN.CCC
Barrier: 95.4 ± 0.5 kcal/mol

Reactant: C/C=C/C(=O)N=[N+]=[N-]
Product: C/C=C/c1nnno1
Barrier: 18.9 ± 0.6 kcal/mol

Reactant: C/C=C/C(=O)N=[N+]=[N-]
Product: C/C=C/N=C=O.N#N
Barrier: 30.8 ± 0.6 kcal/mol

Reactant: C/C=C/C(=O)N=[N+]=[N-]
Product: CC(C=C=O)N=[N+]=[N-]
Barrier: 41.8 ± 0.6 kcal/mol

Reactant: CS/C(C)=C\F.N=NC=O
Product: C/[S+]=C(/C)C(F)N/N=C\[O-]
Barrier: 7.7 ± 0.8 kcal/mol

Reactant: CS/C(C)=C\F.N=NC=O
Product: C=C(SC)[C@@H](F)[C@@H](O)N=N
Barrier: 24.4 ± 0.7 kcal/mol

Reactant: CS/C(C)=C\F.N=NC=O
Product: CSC(C)(CF)NN=C=O
Barrier: 37.0 ± 0.7 kcal/mol

Reactant: C=CC1CC1.CN(C)C
Product: CC(CN(C)C)C1CC1
Barrier: 87.0 ± 0.6 kcal/mol

Reactant: C#CCC(CN)COC(F)(F)F
Product: C=C1CC(COC(F)(F)F)CN1
Barrier: 80.4 ± 0.9 kcal/mol

Reactant: C#CCC(CN)COC(F)(F)F
Product: C=C1CC1(CN)COC(F)(F)F
Barrier: 85.9 ± 2.2 kcal/mol

Reactant: C#CCC(CN)COC(F)(F)F
Product: C#CCCCOC(F)(F)F.C=N
Barrier: 110.2 ± 0.9 kcal/mol

Reactant: [N-]=[N+]=NC(=O)/C=C\Cl
Product: Cl/C=C\c1nnno1
Barrier: 17.8 ± 0.6 kcal/mol

Reactant: [N-]=[N+]=NC(=O)/C=C\Cl
Product: N#N.O=C=N/C=C\Cl
Barrier: 28.9 ± 0.6 kcal/mol

Reactant: [N-]=[N+]=NC(=O)/C=C\Cl
Product: [N-]=[N+]=NC(Cl)C=C=O
Barrier: 42.1 ± 0.6 kcal/mol

Reactant: [N-]=[N+]=NC(=O)/C=C\Cl
Product: O=C1N=NN2[C@H](Cl)[C@H]12
Barrier: 53.8 ± 0.6 kcal/mol

Reactant: [N-]=[N+]=NC(=O)/C=C\Cl
Product: O=C=C=CCl.[N-]=[N+]=N
Barrier: 62.0 ± 0.6 kcal/mol

Reactant: [N-]=[N+]=NC(=O)/C=C\Cl
Product: [N-]=[N+]=NC(O)=C=CCl
Barrier: 70.7 ± 0.6 kcal/mol

Reactant: C=CC(N)=O.C=CO
Product: NC(=O)CCCC=O
Barrier: 22.6 ± 0.6 kcal/mol

Reactant: C=CC(N)=O.C=CO
Product: CC(CC=O)C(N)=O
Barrier: 27.0 ± 0.6 kcal/mol

Reactant: C=CC(N)=O.C=CO
Product: NC1=CCCC(O)O1
Barrier: 28.5 ± 0.6 kcal/mol

Reactant: C=CC(N)=O.C=CO
Product: C=CC(=N)OC(C)O
Barrier: 43.6 ± 0.6 kcal/mol

Reactant: C=CC(N)=O.C=CO
Product: C=COC(C)C(N)=O
Barrier: 53.0 ± 0.6 kcal/mol

Reactant: CCCC(CN)CCO
Product: C=C(CCC)CCO.N
Barrier: 70.0 ± 0.7 kcal/mol

Reactant: CCCC(CN)CCO
Product: C=CC(CN)CCC.O
Barrier: 70.2 ± 0.6 kcal/mol

Reactant: CCCC(CN)CCO
Product: C=O.CCCC(C)CN
Barrier: 90.4 ± 0.6 kcal/mol

Reactant: CCCC(CN)CCO
Product: C=N.CCCCCCO
Barrier: 104.9 ± 0.6 kcal/mol

Reactant: CCCC(CN)CCO
Product: CC[C@@H]1CC[C@@H]1CN.O
Barrier: 105.3 ± 2.1 kcal/mol

Reactant: CCCC(CN)CCO
Product: CC/C=C/CN.CCO
Barrier: 111.7 ± 0.6 kcal/mol

Reactant: CCCC(CN)CCO
Product: CCC.NC/C=C/CO
Barrier: 111.8 ± 0.6 kcal/mol

Reactant: CCCC(CN)CCO
Product: C=CC.NCCCCO
Barrier: 116.2 ± 0.7 kcal/mol

Reactant: C/C=C(\Cl)CN.C=CC(=O)SO
Product: CC(CCC(=O)SO)/C(Cl)=C\N
Barrier: 25.5 ± 0.8 kcal/mol

Reactant: C/C=C(\Cl)CN.C=CC(=O)SO
Product: C[C@@H]1CC=C(SO)O[C@@]1(Cl)CN
Barrier: 28.7 ± 0.8 kcal/mol

Reactant: C/C=C(\Cl)CN.C=CC(=O)SO
Product: C[C@@H]1OC(SO)=CC[C@@]1(Cl)CN
Barrier: 32.8 ± 0.8 kcal/mol

Reactant: C/C=C(\Cl)CN.C=CC(=O)SO
Product: C=C[C@@](Cl)(CN)[C@H](C)C(=O)SO
Barrier: 33.1 ± 0.8 kcal/mol

Reactant: C/C=C(\Cl)CN.C=CC(=O)SO
Product: C=C[C@@](O)(SO)[C@@H](C)/C(Cl)=C/N
Barrier: 39.3 ± 0.8 kcal/mol

Reactant: C/C=C(\Cl)CN.C=CC(=O)SO
Product: C=C[C@@](O)(SO)[C@@H](C)/C(Cl)=C\N
Barrier: 41.8 ± 0.8 kcal/mol

Reactant: CCC1(C)OCC=C(C)O1
Product: C=CC(C)=O.CCC(C)=O
Barrier: 33.7 ± 0.4 kcal/mol

Reactant: CCC1(C)OCC=C(C)O1
Product: C/C=C(\C)OC/C=C(/C)O
Barrier: 61.1 ± 0.4 kcal/mol

Reactant: CCC1(C)OCC=C(C)O1
Product: CCC1(C)O[C-](C)C=C[OH+]1
Barrier: 84.6 ± 0.5 kcal/mol

Reactant: CNOCOC(C)N
Product: CC=N.CNOCO
Barrier: 51.3 ± 0.6 kcal/mol

Reactant: CNOCOC(C)N
Product: C=CN.CNOCO
Barrier: 57.0 ± 0.6 kcal/mol

Reactant: CNOCOC(C)N
Product: C=N.CC(N)OCO
Barrier: 57.8 ± 0.6 kcal/mol

Reactant: CNOCOC(C)N
Product: C=COCONC.N
Barrier: 76.2 ± 0.6 kcal/mol

Reactant: C=CC(=O)O.c1cc[nH]c1
Product: OC(O)=CCn1cccc1
Barrier: 32.8 ± 0.7 kcal/mol

Reactant: C=CC(=O)O.c1cc[nH]c1
Product: OC1=CC[C@@H]2C=CN[C@@H]2O1
Barrier: 33.6 ± 0.7 kcal/mol

Reactant: C=CC(=O)O.c1cc[nH]c1
Product: OC(O)=CCc1cc[nH]c1
Barrier: 41.1 ± 0.7 kcal/mol

Reactant: C=CC(=O)O.c1cc[nH]c1
Product: O=C(O)CCC1C=CN=C1
Barrier: 46.4 ± 0.7 kcal/mol

Reactant: C=CC(=O)O.c1cc[nH]c1
Product: C[C@@H](C(=O)O)[C@@H]1C=CN=C1
Barrier: 47.3 ± 0.7 kcal/mol